Computed reactions, easiest found (electronic energies, gas phase; reactants and products apart; from a machine-learned potential)

From NC(=C=C=O)C1(F)CC1
- N=C(C=C=O)C1(F)CC1: ΔE = -24 ± 3 kJ/mol, barrier 182 ± 3 kJ/mol  ([1,3] hydrogen shift)
- NC1=C(F)CCC1=C=O: ΔE = -86 ± 3 kJ/mol, barrier 217 ± 9 kJ/mol  ([1,3] shift of a group)
- NC1=C(F)CCOC#C1: ΔE = 162 ± 3 kJ/mol, barrier 287 ± 9 kJ/mol  ([1,5] shift of a group)
- NC1=C=C(O)[C@@H]2C[C@]12F: ΔE = 106 ± 3 kJ/mol, barrier 357 ± 3 kJ/mol

* * *

From CC(=[OH+])C1[BH2-]C1.CNC1=C(N)C1
- CN[C@@]1([C@](C)(O)[C@H]2[BH2-]C2)CC1=[NH2+]: ΔE = 41 ± 4 kJ/mol, barrier 84 ± 4 kJ/mol  (addition)

* * *

From C=C1CC[C@@H](O)[C@@H]1O
- C/C(=C/O)CCC=O: ΔE = 16 ± 1 kJ/mol, barrier 216 ± 1 kJ/mol
- C=C1CCC=C1O.O: ΔE = 20 ± 1 kJ/mol, barrier 288 ± 1 kJ/mol  (loss of water)
- OCC1=CC(O)CC1: ΔE = 1 ± 1 kJ/mol, barrier 292 ± 2 kJ/mol  ([1,3] shift of a group)
- C[C@@]12CC[C@@H](O1)[C@@H]2O: ΔE = 43 ± 1 kJ/mol, barrier 306 ± 1 kJ/mol
- C=C(CC)C(O)C=O: ΔE = 20 ± 1 kJ/mol, barrier 360 ± 1 kJ/mol
- C=C(C=O)CCCO: ΔE = 18 ± 1 kJ/mol, barrier 372 ± 1 kJ/mol

* * *

From O[C@@H]1C=C[C@H]2C=C1C2
- C=C1C=CC=CC1O: ΔE = -247 ± 1 kJ/mol, barrier 93 ± 2 kJ/mol  (ring opening)